Calculated reaction energies (gas phase, no zero-point energy; relative to separate molecules; products apart, ions in contact; closed-shell steps only)

{
 "reactant": "C#CCC[O-]",
 "reactions_kj_mol": [
  {
   "product": "C=O.[CH-]=C=C",
   "reaction_energy": 61,
   "error": 1,
   "type": "dissociation"
  },
  {
   "product": "[C-]1=COCC1",
   "reaction_energy": 12,
   "error": 1,
   "type": "ring closure (ring of 5)"
  },
  {
   "product": "[CH-]=C1CCO1",
   "reaction_energy": 79,
   "error": 1,
   "type": "ring closure (ring of 4)"
  },
  {
   "product": "[C-]#CCCO",
   "reaction_energy": -5,
   "error": 1,
   "type": "[1,5] hydrogen shift"
  },
  {
   "product": "[CH-]=C=CCO",
   "reaction_energy": 9,
   "error": 1,
   "type": "[1,3] hydrogen shift"
  },
  {
   "product": "C1CO1.[C-]#C",
   "reaction_energy": 159,
   "error": 1
  },
  {
   "product": "C#CC[CH-]O",
   "reaction_energy": 148,
   "error": 1,
   "type": "[1,2] hydrogen shift"
  }
 ]
}


{
 "reactant": "C/C(=N\\N1CC1C)OCN",
 "reactions_kj_mol": [
  {
   "product": "C=N.CC(=O)NN1CC1C",
   "reaction_energy": 51,
   "error": 3
  },
  {
   "product": "C=CC/N=N/C(C)OCN",
   "reaction_energy": 13,
   "error": 3
  },
  {
   "product": "C=CCN/N=C(\\C)OCN",
   "reaction_energy": -18,
   "error": 3
  },
  {
   "product": "C=C(C)/N=N\\C(C)OCN",
   "reaction_energy": 41,
   "error": 3
  }
 ]
}


{
 "reactant": "C/C=N\\C(C)=O.CC1(N)CN1S",
 "reactions_kj_mol": [
  {
   "product": "C/C(O)=N/[C@@H](C)C[C@@]1(N)CN1S",
   "reaction_energy": -65,
   "error": 4,
   "type": "addition"
  }
 ]
}


{
 "reactant": "CC(Br)(C#N)CO",
 "reactions_kj_mol": [
  {
   "product": "C=O.CC(Br)=C=N",
   "reaction_energy": 198,
   "error": 2,
   "type": "loss of formaldehyde"
  },
  {
   "product": "Br.C/C(C#N)=C\\O",
   "reaction_energy": 49,
   "error": 2,
   "type": "loss of hydrogen bromide"
  },
  {
   "product": "CC(=C=NBr)CO",
   "reaction_energy": 177,
   "error": 2,
   "type": "[1,3] shift of a group"
  },
  {
   "product": "Br.CC(C#N)C=O",
   "reaction_energy": 39,
   "error": 2,
   "type": "loss of hydrogen bromide"
  },
  {
   "product": "N#CC(CO)CBr",
   "reaction_energy": -2,
   "error": 2
  },
  {
   "product": "CC1(Br)COC1=N",
   "reaction_energy": 49,
   "error": 2
  },
  {
   "product": "C=O.CC(Br)C#N",
   "reaction_energy": 91,
   "error": 2,
   "type": "loss of formaldehyde"
  }
 ]
}